Ring closure (ring of 4), calculated (gas phase, no zero-point energy; closed-shell steps only; machine-learned potential, ±0.02 eV)

barrier, reaction energy in eV
O=C1CCO/C1=C\F → FC1OC2=C1OCC2: 3.03, 2.20
N=C([O-])CC(=O)O → O=C1CC([O-])(O)N1: 1.53, 1.51
C=C1C=CCC1=C=C=NC → CN=C=C1CC2=C1CC=C2: 2.05, 0.64
N=C=C(C#CCl)C(=O)Br → N=C1OC(Br)=C1C#CCl: 1.21, 0.94
C=C(C)C1=C(N=O)NC1 → CC1=C2CNC2(N=O)C1: 2.21, 1.50
CC/C=C\C(Cl)=C=S → CCC1C=C(Cl)C1=S: 1.29, -0.19
C=C(O)c1coc(C)c1 → CC1=CC2=C(O)CC2O1: 2.42, 1.68
C=C(O)C(=C)C(=O)CC → CCC(=O)C1=C(O)CC1: 1.57, -0.03
N=Cc1ccc(F)cc1 → FC1=CC2NC=C2C=C1: 2.78, 2.38
C=N/C=C(/Br)C(C)(F)F → CC(F)(F)C1(Br)C=NC1: 1.63, 0.04
O=NC1=COCC1 → C1CC2=NOC2O1: 1.49, 0.80
C=C(C)C(=S)CO → CC1=C(CO)SC1: 1.49, 0.26